Computed reactions and barriers (electronic energies, gas phase; products apart; closed-shell steps only)

C=C=NC(=C)C1=C[CH2:1][CH2:2]1>>C=C=NC(=C)C(C=[CH2:1])=[CH2:2]
broken C1–C2
barrier 36 ± 1 kcal/mol, ΔE = -5 ± 1 kcal/mol

C(=NC(C1=CCC1)=[CH2:2])=[CH2:1]>>C1#[N+][C-](C2=CCC2)[CH2:2][CH2:1]1
formed C1–C2
barrier 53 ± 1 kcal/mol, ΔE = +35 ± 2 kcal/mol

C=C=NC(C1=C[CH2:2]C1)=[CH2:1]>>C=C=N/C(=C1\C=[CH:2]C1)[CH3:1]
broken C2–H3; formed C1–H3
barrier 77 ± 1 kcal/mol, ΔE = +1 ± 1 kcal/mol


C[C@H](C(=O)O)[C@@H:1]([OH:2])[O:3]Cl>>CC(C(=O)O)[CH:1]=[O:2].Cl[OH:3]
broken C1–O3, O2–H4; formed O3–H4
barrier 49 ± 1 kcal/mol, ΔE = +18 ± 1 kcal/mol

C[C@H:1](C(=O)O)[C@H:2](OCl)[OH:3]>>C[CH2:1]C(=O)O.ClO[CH:2]=[O:3]
broken C1–C2, O3–H4; formed C1–H4
barrier 96 ± 1 kcal/mol, ΔE = +8 ± 1 kcal/mol


CC(C)(F)[C@@H:1](C=[O:2])[C@@H:3]1CC[NH:4]1>>C1C[N:4]=[CH:3]1.CC(C)(F)/[CH:1]=C\[OH:2]
broken C1–C3, N4–H5; formed O2–H5
barrier 44 ± 1 kcal/mol, ΔE = +26 ± 1 kcal/mol

CC(C)(F)[C@H]([C@@H]1CC[NH:3]1)[CH:1]=[O:2]>>CC(C)(F)[C@@H]1[C@@H]2CC[N:3]2[C@H:1]1[OH:2]
broken N3–H4; formed C1–N3, O2–H4
barrier 52 ± 1 kcal/mol, ΔE = +11 ± 1 kcal/mol

C[C:1]([C@@H](C=O)[C@@H]1CCN1)([CH3:2])[F:3]>>C[C:1]([C@@H](C=O)[C@@H]1CCN1)=[CH2:2].[FH:3]
broken C1–F3, C2–H4; formed F3–H4
barrier 58 ± 1 kcal/mol, ΔE = +16 ± 1 kcal/mol

CC(C)(F)[C@@H:1]([CH:2]=O)[C@H:3]1NC[CH2:4]1>>CC(C)(F)/[CH:1]=[CH:3]/NC[CH3:4].[O+]#[C-:2]
broken C1–C2, C2–H5, C3–C4; formed C4–H5
barrier 77 ± 1 kcal/mol, ΔE = -9 ± 1 kcal/mol


CC(C)=C1C(C)[CH2:2]C=N[O:1]1>>CC(C)=C1C(C)[CH:2]=C[N-][OH+:1]1
broken C2–H3; formed O1–H3
barrier 62 ± 1 kcal/mol, ΔE = +58 ± 1 kcal/mol

CC(C)=[C:1]1[O:2]N=C[CH2:3][CH:4]1C>>C(N=[O:2])=[CH2:3].CC(C)=[C:1]=[CH:4]C
broken C1–O2, C3–C4
barrier 80 ± 1 kcal/mol, ΔE = +60 ± 1 kcal/mol